[R]C=CC(=O)OC with phosphaethene (addition): calculated barriers for 6 substituents R (gas phase, electronic energies; relative to separate molecules; lowest routes found; ±3 kJ/mol)

R = silyl: C=P.COC(=O)/C=C/[SiH3] → C=PC([SiH3])CC(=O)OC

R,barrier / kJ/mol,reaction energy / kJ/mol
ethyl,102,-103
cyclopropyl,113,-105
silyl,95,-114
cyclobutyl,107,-105
dihydroxyboryl,97,-109
H,100,-113